Calculated relative energies of isomers, kcal/mol (electronic energies, gas phase; best shapes found; ±0.7 kcal/mol)

CCC1=CCSN(C=N)C1 < C/C=C1/CN2SC[C@@H]1[C@H]2N < CCC1=CN2SC[C@@H]1[C@H]2N < CC/C(=C/C=S)C/N=C/N < CC/C(=C/C=S)CNC=N < CC/C(=C/C=S)C/N=C\N
0.0, 1.2, 4.2, 4.5, 5.3, 6.2